Calculated reactions, lowest barriers found (gas phase, no zero-point energy; reactants and products apart; closed-shell steps only)

Reactant: C[C@]1([C@H](F)Br)NC[C@@]1(N)F
Product: C[C@]1([C@H](F)Br)NCC1=N.F
Barrier: 47.4 ± 0.7 kcal/mol
Reaction energy: 15.8 ± 0.7 kcal/mol

Reactant: C[C@]1([C@H](F)Br)NC[C@@]1(N)F
Product: C[C@]1([C@H](F)Br)NC=C1N.F
Barrier: 50.9 ± 0.7 kcal/mol
Reaction energy: 21.5 ± 0.7 kcal/mol

Reactant: C[C@]1([C@H](F)Br)NC[C@@]1(N)F
Product: C[C@]1([C-](F)Br)[NH2+]C[C@@]1(N)F
Barrier: 66.1 ± 0.7 kcal/mol
Reaction energy: 58.2 ± 0.7 kcal/mol

Reactant: C=C(C(C)C)N(CC)OC
Product: C=O.CC/N=C(/C)C(C)C
Barrier: 30.4 ± 0.7 kcal/mol
Reaction energy: -24.0 ± 0.7 kcal/mol

Reactant: C=C(C(C)C)N(CC)OC
Product: CC/N=C(\COC)C(C)C
Barrier: 46.4 ± 2.1 kcal/mol
Reaction energy: -31.2 ± 0.7 kcal/mol

Reactant: C=C(C(C)C)N(CC)OC
Product: C=C([C-](C)C)[NH+](CC)OC
Barrier: 72.1 ± 0.7 kcal/mol
Reaction energy: 60.1 ± 0.7 kcal/mol

Reactant: C=C(C(C)C)N(CC)OC
Product: C=C.C=C(NOC)C(C)C
Barrier: 78.5 ± 0.7 kcal/mol
Reaction energy: 23.2 ± 0.7 kcal/mol

Reactant: CC#COC1=CC1ON
Product: CC#COC1=C=C1.[NH3+][O-]
Barrier: 58.3 ± 0.7 kcal/mol
Reaction energy: 62.4 ± 0.7 kcal/mol

Reactant: C=C1PCCS1.CC1NC1=S
Product: C[C@H]1N=C1S[C@@]1(C)PCCS1
Barrier: 22.9 ± 0.8 kcal/mol
Reaction energy: -19.7 ± 0.8 kcal/mol